Loss of carbon dioxide, calculated reaction energy and barrier (gas phase, no zero-point energy; products apart; closed-shell steps only; from a machine-learned potential, ±0.8 kcal/mol)

reaction energy, barrier in kcal/mol
CC(C)(C)c1cc(CC(=O)O)n[nH]1 | Cc1cc(C(C)(C)C)[nH]n1.O=C=O | -5 | 76
O=C(O)Cc1cc[nH]n1 | Cc1cc[nH]n1.O=C=O | -6 | 75
C[Si](C)(C)c1cc(CC(=O)O)[nH]n1 | C=C1CC([Si](C)(C)C)=NN1.O=C=O | 21 | 43
COC(=O)c1cc(C(=O)O)n[nH]1 | COC(=O)c1ccn[nH]1.O=C=O | -4 | 74
C[Si](C)(C)c1cc(CC(=O)O)[nH]n1 | Cc1cc([Si](C)(C)C)n[nH]1.O=C=O | -5 | 77
O=C(O)c1cc([SiH3])n[nH]1 | O=C=O.[SiH3]c1cc[nH]n1 | -2 | 72
C[Si](C)(C)c1cc(CC(=O)O)n[nH]1 | Cc1cc([Si](C)(C)C)[nH]n1.O=C=O | -6 | 74
O=C(O)c1cc[nH]n1 | O=C=O.c1cn[nH]c1 | -3 | 74
O=C(O)Cc1ccn[nH]1 | Cc1ccn[nH]1.O=C=O | -5 | 78
O=C(O)Cc1cc[nH]n1 | C=C1CC=[NH+][N-]1.O=C=O | 41 | 56
O=C(O)c1cc(CF)n[nH]1 | FCc1cc[nH]n1.O=C=O | -3 | 73
C=C(C)c1cc(CC(=O)O)[nH]n1 | C=C1CC(C(=C)C)=NN1.O=C=O | 18 | 42